Easiest reactions found, calculated (gas phase, no zero-point energy; reactants and products apart; closed-shell steps only; from a machine-learned potential)

Reactions of CO/C(C)=C(\OC)C(=N)CN

| product | reaction energy (eV) | barrier (eV) |
|---|---|---|
| COC1=C(CN)NC1(C)OC | 0.59 ± 0.04 | 1.74 ± 0.03 |
| C=N.COC(=C=N)C(C)OC | 1.63 ± 0.03 | 2.85 ± 0.03 |

* * *

Reactions of CC1=CC(Br)=NCSC1

| product | reaction energy (eV) | barrier (eV) |
|---|---|---|
| CC1C=C(Br)N=CSC1 | 0.14 ± 0.03 | 1.60 ± 0.03 |
| C=N/C(Br)=C\C1(C)CS1 | 0.75 ± 0.03 | 1.64 ± 0.03 |
| CC1=CSCNC(Br)=C1 | -0.03 ± 0.03 | 1.76 ± 0.03 |
| C=C(C)C/C(Br)=N\C=S | 0.55 ± 0.03 | 2.22 ± 0.03 |
| C=NC(Br)/C=C(/C)C=S | 0.76 ± 0.03 | 2.34 ± 0.03 |

* * *

Reactions of O[C@@]12C[C@@H](CO1)[C@H]2OCCl

| product | reaction energy (eV) | barrier (eV) |
|---|---|---|
| O=C1C[C@@H](CO)[C@H]1OCCl | -0.16 ± 0.03 | 2.40 ± 0.03 |
| O=C1CC(COCCl)CO1 | -1.52 ± 0.03 | 2.91 ± 0.03 |
| C[C@H]1COC(=O)[C@@H]1OCCl | -1.53 ± 0.03 | 2.94 ± 0.03 |

* * *

Reactions of BC1(CC=S)CC(=O)O1

| product | reaction energy (eV) | barrier (eV) |
|---|---|---|
| B.O=C1C/C(=C/C=S)O1 | 1.21 ± 0.03 | 1.19 ± 0.03 |

* * *

Reactions of COC1(Br)CSC1

| product | reaction energy (eV) | barrier (eV) |
|---|---|---|
| Br.COC1=CSC1 | 0.94 ± 0.02 | 1.56 ± 0.02 |
| CBr.O=C1CSC1 | 0.08 ± 0.02 | 2.86 ± 0.03 |

* * *

Reactions of C/N=C/SN.ClC#CCCBr

| product | reaction energy (eV) | barrier (eV) |
|---|---|---|
| C=NC(SN)/C(Cl)=C/CCBr | -1.69 ± 0.03 | 1.61 ± 0.03 |
| C=NC(SN)/C(=C/Cl)CCBr | -1.68 ± 0.03 | 1.64 ± 0.03 |

* * *

Reactions of CC(C)C1(F)CCO1

| product | reaction energy (eV) | barrier (eV) |
|---|---|---|
| CC(C)=C1CCO1.F | 0.86 ± 0.03 | 2.28 ± 0.02 |
| CC(C)C1=CCO1.F | 1.14 ± 0.02 | 2.35 ± 0.02 |
| C=C.CC(C)C(=O)F | -0.04 ± 0.02 | 2.62 ± 0.02 |
| C=C(F)C(C)C.C=O | 0.91 ± 0.02 | 2.93 ± 0.03 |
| CC(C)/C(F)=C\CO | 0.16 ± 0.02 | 4.05 ± 0.03 |
| CC(C)/C(F)=C/CO | 0.09 ± 0.02 | 4.08 ± 0.02 |

* * *

Reactions of CN(O)C1CCPOC1

| product | reaction energy (eV) | barrier (eV) |
|---|---|---|
| C=NC1CCPOC1.O | -0.99 ± 0.03 | 2.66 ± 0.03 |
| C/N=C1/CCPOC1.O | -0.94 ± 0.03 | 2.69 ± 0.03 |
| CN(O)C(CO)CC=P | 1.39 ± 0.03 | 3.25 ± 0.03 |
| CN(O)C(C=O)CCP | 0.92 ± 0.03 | 3.92 ± 0.03 |
| C1=COPCC1.CNO | 0.83 ± 0.03 | 4.50 ± 0.03 |

* * *

Reactions of C=C=C1[C@@H]2C[C@]12S

| product | reaction energy (eV) | barrier (eV) |
|---|---|---|
| C=CC1=CCC1=S | -2.08 ± 0.02 | 0.98 ± 0.02 |
| CC#CC1CC1=S | -0.86 ± 0.02 | 1.24 ± 0.03 |

* * *

Reactions of C=NC(=C)[C@@H](CC)[C@@H](Cl)Br

| product | reaction energy (eV) | barrier (eV) |
|---|---|---|
| CC[C@H](C1=NCC1)[C@@H](Cl)Br | 0.06 ± 0.03 | 1.64 ± 0.03 |
| Br.C=NC(=C)/C(=C\Cl)CC | 0.74 ± 0.03 | 2.46 ± 0.03 |
| C=NC(=C)/C(=C/Br)CC.Cl | 0.57 ± 0.03 | 2.62 ± 0.03 |
| CC[C@@H]1/C(=N\CBr)C[C@H]1Cl | -0.08 ± 0.03 | 2.86 ± 0.03 |
| C=C1[C@H]([C@@H](Cl)Br)CCN1C | -0.48 ± 0.03 | 3.46 ± 0.09 |

* * *

Reactions of C=CN(CC)[C@@H](O)[C@@H](C)Br

| product | reaction energy (eV) | barrier (eV) |
|---|---|---|
| C/C=N/CC.CC(Br)C=O | 0.43 ± 0.03 | 1.39 ± 0.03 |
| C=CNCC.CC(Br)C=O | 0.63 ± 0.03 | 1.99 ± 0.03 |
| Br.C=CN(CC)/C(O)=C\C | 0.79 ± 0.03 | 2.51 ± 0.03 |
| C/C=N\[C@@H](O)[C@@H](C)Br.C=C | 0.84 ± 0.03 | 2.61 ± 0.03 |
| Br.C=CC(O)N(C=C)CC | 1.09 ± 0.03 | 2.62 ± 0.03 |
| C/C(Br)=C/O.C/C=N/CC | 0.64 ± 0.03 | 2.74 ± 0.03 |
| C=CN(/C=C(\C)Br)CC.O | 0.69 ± 0.03 | 2.85 ± 0.03 |
| C=C[NH+](CC)C(O)[C-](C)Br | 2.60 ± 0.03 | 2.99 ± 0.03 |
| C=CN(C=O)CC.CCBr | -0.07 ± 0.03 | 3.17 ± 0.03 |

* * *

Reactions of O=C1OCN=C1CF

| product | reaction energy (eV) | barrier (eV) |
|---|---|---|
| [O-]c1oc[nH+]c1CF | 0.63 ± 0.03 | 2.47 ± 0.03 |
| C#[N+]/C(CF)=C(/[O-])O | 1.53 ± 0.02 | 2.99 ± 0.02 |
| O=C1OCN/C1=C/F | 0.60 ± 0.02 | 3.45 ± 0.02 |
| O=C/N=C(\C=O)CF | 1.05 ± 0.02 | 3.93 ± 0.03 |